Lowest calculated barriers found (gas phase, electronic energies; reactants and products apart; closed-shell steps only; from a machine-learned potential)

C=C(C)c1ccncc1.NO

| product | barrier (kJ/mol) | reaction energy (kJ/mol) |
|---|---|---|
| CC(C)(NO)c1ccncc1 | 228 ± 3 | -86 ± 3 |

C/C(=C\Cc1ccccc1)[N+](=O)[O-]

| product | barrier (kJ/mol) | reaction energy (kJ/mol) |
|---|---|---|
| CC1=[N+]([O-])OC1Cc1ccccc1 | 194 ± 4 | 67 ± 4 |
| C/C(=C\Cc1ccccc1)ON=O | 248 ± 4 | 9 ± 4 |
| CO[N+]([O-])=C=CCc1ccccc1 | 437 ± 4 | 215 ± 4 |

C=NCC/C(C)=N/C

| product | barrier (kJ/mol) | reaction energy (kJ/mol) |
|---|---|---|
| C=C1CCNCN1C | 188 ± 2 | -46 ± 2 |

C=C/C=C\SC

| product | barrier (kJ/mol) | reaction energy (kJ/mol) |
|---|---|---|
| C=[S+][CH-]/C=C\C | 168 ± 2 | 124 ± 2 |
| CSC1C=CC1 | 214 ± 2 | 50 ± 2 |
| CC/C=C\C=S | 251 ± 2 | -12 ± 2 |

C=C(C)C.CNC

| product | barrier (kJ/mol) | reaction energy (kJ/mol) |
|---|---|---|
| CN(C)C(C)(C)C | 204 ± 2 | -73 ± 2 |
| CC(C)=CN(C)C.[H][H] | 351 ± 2 | 63 ± 2 |
| CNCC(C)(C)C | 356 ± 2 | -102 ± 2 |

C=C/C=C\CC(C)=O.CC(=O)O

| product | barrier (kJ/mol) | reaction energy (kJ/mol) |
|---|---|---|
| CC(=O)C/C=C\C(C)OC(C)=O | 149 ± 2 | -66 ± 2 |
| CC(=O)CC=C=CCOC(C)O | 294 ± 2 | 115 ± 2 |

C=C(C)c1ccc(Cl)cc1.CS

| product | barrier (kJ/mol) | reaction energy (kJ/mol) |
|---|---|---|
| CSC(C)(C)c1ccc(Cl)cc1 | 163 ± 9 | -91 ± 4 |
| CSC/C(C)=C1/C=CC(Cl)=CC1 | 187 ± 4 | 37 ± 4 |
| CSCC(C)c1ccc(Cl)cc1 | 206 ± 4 | -84 ± 4 |
| C=C(C)C1=CC=C(Cl)C(SC)C1 | 250 ± 9 | 31 ± 4 |

C#N.C/C=C/C

| product | barrier (kJ/mol) | reaction energy (kJ/mol) |
|---|---|---|
| C=CC(C)N=C | 182 ± 2 | 0 ± 2 |

C/C=C/Br.P

| product | barrier (kJ/mol) | reaction energy (kJ/mol) |
|---|---|---|
| CC(P)CBr | 199 ± 8 | -112 ± 1 |

C=C/C=C/O.C=CO

| product | barrier (kJ/mol) | reaction energy (kJ/mol) |
|---|---|---|
| C=C[C@@H](C=O)[C@H](C)O | 109 ± 1 | -122 ± 1 |
| O[C@@H]1CC=C[C@H](O)C1 | 111 ± 1 | -167 ± 1 |
| O[C@@H]1C=CCC[C@@H]1O | 115 ± 1 | -170 ± 1 |
| CC(/C=C/O)CC=O | 119 ± 1 | -118 ± 1 |
| O[C@@H]1CC=C[C@@H](O)C1 | 120 ± 1 | -159 ± 1 |
| C=CCC(O)CC=O | 136 ± 1 | -116 ± 1 |
| C=COC(O)/C=C\C | 172 ± 8 | -58 ± 1 |

C/C=C\S(C)=O.CO

| product | barrier (kJ/mol) | reaction energy (kJ/mol) |
|---|---|---|
| COC(C)[CH-][S+](C)O | 97 ± 3 | 27 ± 2 |
| COC(C)CS(C)=O | 179 ± 2 | -81 ± 2 |
| CC([CH-][S+](C)O)CO | 272 ± 2 | -21 ± 2 |

C=C/C=C\[SiH3].Cl

| product | barrier (kJ/mol) | reaction energy (kJ/mol) |
|---|---|---|
| [SiH3]C/C=C\CCl | 118 ± 2 | -65 ± 2 |
| C=C/C=C\[SiH2]Cl.[H][H] | 146 ± 2 | -83 ± 2 |
| CC(Cl)/C=C\[SiH3] | 147 ± 2 | -69 ± 2 |
| C=CC(Cl)C[SiH3] | 157 ± 2 | -63 ± 2 |
| C/C=C/C([SiH3])Cl | 162 ± 2 | -65 ± 2 |
| [SiH3]C/C=C/CCl | 165 ± 2 | -68 ± 2 |
| [SiH3]/C=C\CCCl | 193 ± 2 | -62 ± 2 |